Reactions found by calculation (gas phase, electronic energies; products apart)

C=CS[CH:1]([OH:2])[O:3]C(C=N)=[NH:4]>>C=CS[CH:1]=[O:2].N=CC(=[O:3])[NH2:4]
broken C1–O3, O2–H5; formed N4–H5
barrier 14.7 ± 0.7 kcal/mol, ΔE -12.8 ± 0.7 kcal/mol

N=CC(=N)O[CH:3]([S:2]C=[CH2:1])[OH:4]>>C([CH3:1])=[S:2].N=CC(=N)O[CH:3]=[O:4]
broken S2–C3, O4–H5; formed C1–H5
barrier 38.3 ± 0.7 kcal/mol, ΔE 3.4 ± 0.7 kcal/mol

C=C[S:1][CH:2](OC(=N)C=N)[OH:3]>>C=C[SH:1].N=CC(=N)O[CH:2]=[O:3]
broken S1–C2, O3–H4; formed S1–H4
barrier 45.0 ± 0.7 kcal/mol, ΔE 6.2 ± 0.7 kcal/mol

N=C[C:5](=N)[O:4][CH:3](O)[S:2]C=[CH2:1]>>N=C[C:5](=N)[CH2:1]C=[S:2].O[CH:3]=[O:4]
broken S2–C3, O4–C5; formed C1–C5
barrier 54.9 ± 0.7 kcal/mol, ΔE -4.6 ± 0.7 kcal/mol


COCC1C[CH2:1]/C1=C(/C)[CH2+:2]>>COCC1C[CH:1]=C1[C+](C)[CH3:2]
broken C1–H3; formed C2–H3
barrier 44.6 ± 0.5 kcal/mol, ΔE -5.5 ± 0.4 kcal/mol


C[C:2]#CC[S-:1]>>C[C:2]1=[C-]C[S:1]1
formed S1–C2
barrier 36.5 ± 0.4 kcal/mol, ΔE 27.7 ± 0.4 kcal/mol

C(#C[CH3:2])C[S-:1]>>C(#C[CH2-:2])C[SH:1]
broken C2–H3; formed S1–H3
barrier 39.4 ± 0.3 kcal/mol, ΔE 26.0 ± 0.4 kcal/mol

CC#C[CH2:1][S-:2]>>C[C-]=C=[CH:1][SH:2]
broken C1–H3; formed S2–H3
barrier 53.4 ± 0.4 kcal/mol, ΔE 25.7 ± 0.4 kcal/mol


O/C=C/C([CH:2]=[O:1])[SH:3]>>O/C=C/[C@H]1[C@@H:2]([OH:1])[S:3]1
broken S3–H4; formed O1–H4, C2–S3
barrier 38.6 ± 0.5 kcal/mol, ΔE 4.7 ± 0.5 kcal/mol

O=[CH:1][CH:2](S)/C=C/O>>[O-][CH2:1][C:2](=[SH+])/C=C/O
broken C2–H3; formed C1–H3
barrier 50.6 ± 0.5 kcal/mol, ΔE 47.6 ± 0.5 kcal/mol

O=C[CH:1](/C=C/[OH:3])[SH:2]>>O=C/[CH:1]=C/C=[O:3].[SH2:2]
broken C1–S2, O3–H4; formed S2–H4
barrier 56.7 ± 0.5 kcal/mol, ΔE 9.0 ± 0.5 kcal/mol

O=[CH:1][CH:2](/C=C/O)[SH:3]>>O=[C:1]([CH2:2]/C=C/O)[SH:3]
broken C1–H4, C2–S3; formed C1–S3, C2–H4
barrier 57.8 ± 0.5 kcal/mol, ΔE -11.3 ± 0.5 kcal/mol

O=CC(S)/[CH:1]=C/[OH:2]>>O=CC(S)[CH2:1]C=[O:2]
broken O2–H3; formed C1–H3
barrier 61.3 ± 0.5 kcal/mol, ΔE -9.8 ± 0.5 kcal/mol

O=CC([SH:1])/[CH:2]=[CH:3]/O>>O=C[C@H]1[S:1][C@@H:2]1[CH2:3]O
broken S1–H4; formed S1–C2, C3–H4
barrier 61.4 ± 0.5 kcal/mol, ΔE -3.6 ± 0.5 kcal/mol